Calculated reactions (gas phase, electronic energies; relative to separate molecules; machine-learned potential)

CC1CPC1.N#C[C@@H]1O[C@H]1O
- CC1CP(C(=N)[C@@H]2O[C@H]2O)C1: Ea = 45.9 ± 0.8 kcal/mol
- CC(C)CPO[C@@H]1O[C@H]1C#N: Ea = 60.6 ± 0.8 kcal/mol

---

C=C(C)CC1(C)C=CC1
- C=C/C=C(\C)CC(=C)C: Ea = 38.2 ± 0.4 kcal/mol
- C=CCC(=C)CC(=C)C: Ea = 73.5 ± 2.0 kcal/mol

---

C#C/C=C(C)\C=N\C(C)C
- CC1=CN(C(C)C)C=C=C1: Ea = 28.5 ± 0.7 kcal/mol